Isomers by computed energy, kJ/mol (electronic energies, gas phase; best shapes found; ±1.5 kJ/mol)

| isomer | energy |
|---|---|
| O=CCC1C=CCO1 | 0 |
| OC/C=C1/C=COC1 | 22 |
| C/C(=C\C=O)C1CO1 | 72 |
| C1=C[C@@H]([C@H]2CO2)CO1 | 86 |
| O=C/C=C\CC1CO1 | 87 |

| isomer | energy |
|---|---|
| C=C(Cl)CB(C)Cl | 0 |
| CBC/C(Cl)=C\Cl | 164 |
| CB1CC1(Cl)CCl | 208 |

| isomer | energy |
|---|---|
| CC(=O)C1C=COC1 | 0 |
| C/C(=C\C=O)C1CO1 | 104 |
| C1=C[C@@H]([C@@H]2CO2)CO1 | 118 |

| isomer | energy |
|---|---|
| C=C(O)/C(N)=C/Cl | 0 |
| NC1=C(O)CC1Cl | 34 |
| C=C([O-])C(=[NH2+])CCl | 63 |
| [NH3+]C1=C([O-])CC1Cl | 132 |